Lowest calculated barriers found (gas phase, no zero-point energy; reactants and products apart; closed-shell steps only; machine-learned potential)

Start: C=C[C@H]1OC[C@H]1O
→ C/C=C\OCC=O: barrier 145 ± 1 kJ/mol, reaction energy -40 ± 1 kJ/mol
→ C/C=C/OCC=O: barrier 167 ± 1 kJ/mol, reaction energy -47 ± 1 kJ/mol
→ C=CC=O.C=CO: barrier 229 ± 9 kJ/mol, reaction energy 4 ± 1 kJ/mol  (retro-[2+2] cycloaddition)
→ C=C/C=C\O.C=O: barrier 234 ± 8 kJ/mol, reaction energy 26 ± 1 kJ/mol  (retro-[2+2] cycloaddition)
→ C=C=CC(O)CO: barrier 300 ± 1 kJ/mol, reaction energy 5 ± 1 kJ/mol


Start: C=C(C)/C=C/N.Cc1ncc(F)o1
→ C=C(C)[C@H]1[C@H](N)[C@@]2(F)C=N[C@]1(C)O2: barrier 112 ± 4 kJ/mol, reaction energy -56 ± 4 kJ/mol  ([4+2] cycloaddition)
→ C=C(C)[C@H]1[C@H](N)[C@]2(C)N=C[C@@]1(F)O2: barrier 114 ± 4 kJ/mol, reaction energy -53 ± 4 kJ/mol  ([4+2] cycloaddition)
→ C=C(C)[C@H](C=N)[C@@]1(C)NC=C(F)O1: barrier 129 ± 4 kJ/mol, reaction energy 23 ± 4 kJ/mol  (addition)
→ C=C1N=C[C@](F)([C@@H](N)C=C(C)C)O1: barrier 160 ± 4 kJ/mol, reaction energy -46 ± 4 kJ/mol  (addition)


Start: C[C@H](F)[C@@H](/C=C\S)N=O
→ C[C@H](F)[C@H]1[C@H](C=S)N1O: barrier 70 ± 3 kJ/mol, reaction energy 19 ± 3 kJ/mol
→ CC(F)C1C=CS[NH+]1[O-]: barrier 89 ± 9 kJ/mol, reaction energy 21 ± 3 kJ/mol
→ C[C@H](F)/C=C/[C@H](S)N=O: barrier 98 ± 9 kJ/mol, reaction energy 5 ± 3 kJ/mol  ([1,3] shift of a group)
→ CC(F)C/C=C\SN=O: barrier 200 ± 9 kJ/mol, reaction energy -30 ± 3 kJ/mol
→ C=CC(/C=C\S)N=O.F: barrier 272 ± 3 kJ/mol, reaction energy 70 ± 3 kJ/mol  (loss of hydrogen fluoride)


Start: CC1(F)CN(O)C=C1Cl
→ CC1=C(Cl)C=[N+]([O-])C1.F: barrier 156 ± 3 kJ/mol, reaction energy 27 ± 3 kJ/mol  (loss of hydrogen fluoride)
→ C[C@]1(F)CN=C[C@]1(O)Cl: barrier 194 ± 9 kJ/mol, reaction energy -160 ± 3 kJ/mol  ([1,3] shift of a group)
→ C[C@]1(F)C[N+]([O-])=C[C@@H]1Cl: barrier 290 ± 3 kJ/mol, reaction energy -21 ± 3 kJ/mol  ([1,4] hydrogen shift)
→ CC1(F)CN=C=C1Cl.O: barrier 328 ± 3 kJ/mol, reaction energy 177 ± 9 kJ/mol  (loss of water)
→ C/C(F)=C(Cl)\C=N/CO: barrier 344 ± 3 kJ/mol, reaction energy -58 ± 3 kJ/mol
→ CC(C)(F)/C(Cl)=C\N=O: barrier 449 ± 3 kJ/mol, reaction energy 71 ± 3 kJ/mol


Start: C/C=C(\N=C=N)C(C)P
→ C=C/C(=N\C=N)C(C)P: barrier 178 ± 3 kJ/mol, reaction energy 30 ± 3 kJ/mol  ([1,5] hydrogen shift)
→ CC/C(=N\C#N)C(C)P: barrier 227 ± 3 kJ/mol, reaction energy -44 ± 3 kJ/mol  ([1,5] hydrogen shift)
→ CC[C@]1(N=C=N)P[C@H]1C: barrier 237 ± 9 kJ/mol, reaction energy -2 ± 3 kJ/mol
→ CC=C=NC=N.CC=P: barrier 261 ± 3 kJ/mol, reaction energy 164 ± 3 kJ/mol
→ CC[C@]1(N=C=N)C[C@@H]1P: barrier 346 ± 9 kJ/mol, reaction energy 39 ± 3 kJ/mol


Start: CC1(CO)CCC(=O)N1
→ CC1(CO)CCC(O)=N1: barrier 219 ± 3 kJ/mol, reaction energy 45 ± 3 kJ/mol  ([1,3] hydrogen shift)
→ C[C@]12CC[C@](O)(N1)OC2: barrier 223 ± 3 kJ/mol, reaction energy 70 ± 3 kJ/mol
→ C=C(CO)CCC(=N)O: barrier 296 ± 3 kJ/mol, reaction energy 122 ± 3 kJ/mol
→ CC(N)(CO)CC=C=O: barrier 349 ± 3 kJ/mol, reaction energy 157 ± 3 kJ/mol
→ CCC1(C)COC(=O)N1: barrier 360 ± 3 kJ/mol, reaction energy -14 ± 3 kJ/mol
→ CC1=NC(=O)CC1.CO: barrier 372 ± 9 kJ/mol, reaction energy 118 ± 3 kJ/mol  (loss of methanol)
→ C/C(=C/CC(N)=O)CO: barrier 388 ± 3 kJ/mol, reaction energy 63 ± 3 kJ/mol
→ CCC(C)(CO)N=C=O: barrier 414 ± 3 kJ/mol, reaction energy 51 ± 3 kJ/mol
→ CCC(=O)/N=C(/C)CO: barrier 458 ± 3 kJ/mol, reaction energy 86 ± 3 kJ/mol


Start: NCC(N)=C=S.O=C=NOc1nsso[nH]1
→ NCC(=C=S)[NH2+]/C([O-])=N/Oc1nsso[nH]1: barrier 7 ± 5 kJ/mol, reaction energy -31 ± 5 kJ/mol  (addition)


Start: NOC1(OP)CN=CCC1=O
→ NOC12CN(CCC1=O)PO2: barrier 235 ± 3 kJ/mol, reaction energy -85 ± 3 kJ/mol
→ O=C1C[C@H]2NC[C@]1(OP)ON2: barrier 257 ± 3 kJ/mol, reaction energy -12 ± 3 kJ/mol
→ O[C@]12CC=NC[C@]1(OP)ON2: barrier 257 ± 3 kJ/mol, reaction energy 96 ± 3 kJ/mol
→ NO[C@]1(OP)C=N[C@H]2C[C@]21O: barrier 325 ± 4 kJ/mol, reaction energy 97 ± 3 kJ/mol


Start: C=C/C=C(N)/C=C/C
→ C/C=C\C(=N)/C=C/C: barrier 134 ± 2 kJ/mol, reaction energy 6 ± 2 kJ/mol  ([1,5] hydrogen shift)
→ C=C[C@H]1C(N)=C[C@@H]1C: barrier 182 ± 2 kJ/mol, reaction energy 56 ± 2 kJ/mol  (ring closure (ring of 4))


Start: B[C@]12SCC[C@H]1[C@@H]2N
→ BC1CCS/C1=C/N: barrier 64 ± 2 kJ/mol, reaction energy -38 ± 2 kJ/mol
→ B=C1SCCC1CN: barrier 126 ± 2 kJ/mol, reaction energy 62 ± 2 kJ/mol
→ BC1SCC/C1=C\N: barrier 185 ± 2 kJ/mol, reaction energy -15 ± 2 kJ/mol
→ NC1CCC[S+]2[BH-]=C12: barrier 249 ± 2 kJ/mol, reaction energy -7 ± 2 kJ/mol


Start: C/C=C/ON=C=NO
→ CC(C=O)N(O)C#N: barrier 40 ± 2 kJ/mol, reaction energy -246 ± 2 kJ/mol  ([3,3] sigmatropic shift)
→ CC(C=O)N=C=NO: barrier 54 ± 2 kJ/mol, reaction energy -208 ± 2 kJ/mol  ([1,3] shift of a group)
→ C/C=C/O/N=C/N=O: barrier 235 ± 2 kJ/mol, reaction energy -20 ± 2 kJ/mol  ([1,3] hydrogen shift)


Start: SCCC1OCO1
→ C=O.O=CCCS: barrier 161 ± 2 kJ/mol, reaction energy -4 ± 2 kJ/mol  (retro-[2+2] cycloaddition)
→ C=CC1OCO1.S: barrier 314 ± 2 kJ/mol, reaction energy 98 ± 2 kJ/mol  (loss of hydrogen sulfide)